Easiest reactions found, calculated (electronic energies, gas phase; products apart; closed-shell steps only; from a machine-learned potential)

Start: CC(O)N=C=C(N)C(C)C
* CC(O)/N=C/C(=N)C(C)C, energy change -17.7 ± 0.7 kcal/mol, barrier 46.1 ± 0.7 kcal/mol
* C=CN=C=C(N)C(C)C.O, energy change 17.0 ± 0.7 kcal/mol, barrier 74.0 ± 0.7 kcal/mol
* CC(C)=C([NH3+])/[C-]=N\C(C)O, energy change 62.6 ± 0.7 kcal/mol, barrier 76.3 ± 0.7 kcal/mol
* C.CC(C)C(N)=C=NC=O, energy change 9.9 ± 0.7 kcal/mol, barrier 92.5 ± 0.7 kcal/mol
Start: C=C=C1CC(C)=CNC1=O
* C=C=C1CC(C)=CN=C1O, energy change 10.0 ± 0.7 kcal/mol, barrier 44.6 ± 0.7 kcal/mol
* C=Cc1cc(C)c[nH]c1=O, energy change -30.4 ± 0.7 kcal/mol, barrier 63.1 ± 0.7 kcal/mol
* C=C=C1CC(C)C=NC1=O, energy change 12.3 ± 0.7 kcal/mol, barrier 82.7 ± 0.8 kcal/mol
Start: NOC/C(=C\Cl)N=O
* [O-]/N=C1/CO[NH2+]C1Cl, energy change 22.0 ± 0.6 kcal/mol, barrier 25.8 ± 0.6 kcal/mol
Start: CC#CC1SC(=N)C(C)=C1C
* CC#Cc1[sH+]c([NH-])c(C)c1C, energy change 49.2 ± 0.8 kcal/mol, barrier 68.4 ± 0.8 kcal/mol
* CC#CC(S)/C(C)=C(/C)C#N, energy change 12.3 ± 0.8 kcal/mol, barrier 75.3 ± 0.8 kcal/mol
* CC#Cc1sc(N)c(C)c1C, energy change -8.0 ± 0.8 kcal/mol, barrier 90.3 ± 0.8 kcal/mol
* CC#CC(SC#N)/C(C)=C/C, energy change 18.5 ± 0.8 kcal/mol, barrier 106.5 ± 0.8 kcal/mol
Start: C#C/C=C/[C@H](C)[C@@H](C)CN
* C#C/C=C/C(C)CC.C=N, energy change 21.3 ± 0.7 kcal/mol, barrier 108.5 ± 0.7 kcal/mol
Start: C=C=C=C(S)CF
* CC#CC(=S)CF, energy change -11.4 ± 0.5 kcal/mol, barrier 42.9 ± 0.5 kcal/mol
* C=C=CC(=S)CF, energy change -11.1 ± 0.5 kcal/mol, barrier 45.5 ± 0.5 kcal/mol
* CC#C/C(S)=C/F, energy change -11.0 ± 0.5 kcal/mol, barrier 59.2 ± 0.5 kcal/mol
* C=C=C1[C@H](F)[C@H]1S, energy change 13.2 ± 0.5 kcal/mol, barrier 77.1 ± 2.1 kcal/mol
Start: CC1(Cl)OC=CC1=O
* CC1(Cl)O/C1=C/C=O, energy change 35.5 ± 0.6 kcal/mol, barrier 47.7 ± 0.6 kcal/mol
* C=C1OC=CC1=O.Cl, energy change 17.3 ± 0.6 kcal/mol, barrier 51.4 ± 0.6 kcal/mol
* C=C(Cl)C(=O)CC=O, energy change 13.1 ± 0.6 kcal/mol, barrier 79.2 ± 0.6 kcal/mol
* O=C1C=COC1CCl, energy change 2.0 ± 0.6 kcal/mol, barrier 80.2 ± 0.6 kcal/mol
* CC1(Cl)OC=C=C1O, energy change 56.5 ± 0.6 kcal/mol, barrier 81.7 ± 0.6 kcal/mol
Start: CO[C@H]1CC[C@@](C)(O)C1=O
* C=O.CC1(O)CCC=C1O, energy change 17.2 ± 0.4 kcal/mol, barrier 56.9 ± 0.4 kcal/mol
* C=C1CCC(OC)C1=O.O, energy change 13.5 ± 0.4 kcal/mol, barrier 69.0 ± 0.4 kcal/mol
* COCCCC(C)=O.[C-]#[O+], energy change 6.7 ± 0.4 kcal/mol, barrier 78.5 ± 0.5 kcal/mol
* C=CC(OC)/C(O)=C(\C)O, energy change 23.1 ± 0.4 kcal/mol, barrier 82.7 ± 2.0 kcal/mol
* COC1=C(O)C(C)(O)CC1, energy change 6.4 ± 0.4 kcal/mol, barrier 85.1 ± 0.4 kcal/mol
* CCC(OC)C(=O)C(C)=O, energy change 6.2 ± 0.4 kcal/mol, barrier 89.8 ± 0.4 kcal/mol